Addition: 10 computed examples (electronic energies, gas phase; relative to separate molecules; from a machine-learned potential)

(reaction energy; kJ/mol)
C/C=C\C#N.Oc1ccccc1>>C=C[C@H](C#N)[C@H]1C=C(O)C=CC1  62 ± 4
C=C/C=C/C(N)=O.C=P>>C=C=CC(PC)C(N)=O  -51 ± 3
C=C/C=C/C(=C)C.C=P>>C=CC=C=C(C)CPC  -60 ± 3
C=C(C)CC#N.Oc1ccccc1>>CC(C)(CC#N)Oc1ccccc1  -67 ± 4
C#C/C=C/C=C.CO>>C=C/C=C/C(=C)OC  -150 ± 1
CC#C/C=C/C.[SiH4]>>CC=C=CC(C)[SiH3]  -103 ± 2
C=C(C)c1ccc(F)cc1.Cl>>C=C(C)[C@@H]1C=C[C@@](F)(Cl)C=C1  76 ± 3
C=C(C)SC.P>>CSC(C)CP  -87 ± 2
C=C(C)N.C=CC(=C)OC>>C=C(CCCC(C)=N)OC  -104 ± 3
C1=CCC=C1.C=C(C)C=O>>C=C(C=O)CC1C=CCC1  -74 ± 2